Computed reactions and their energies (gas phase, no zero-point energy; relative to separate molecules; from a machine-learned potential, ±2 kcal/mol)

**COC(=O)/C=N/N.S=C=C1CO1**
1. COC(=O)C(CC([O-])=C=S)N=[NH2+]; ΔE -21.8 kcal/mol